Calculated reactions, lowest barriers found (electronic energies, gas phase; products apart; from a machine-learned potential)

Reactant: C=C=C(/N=C/C)OC(=C)C
Product: C=C(C)OC1=NC(C)C1=C
Barrier: 27.1 ± 0.7 kcal/mol
Reaction energy: -15.2 ± 0.7 kcal/mol

Reactant: C=C=C(/N=C/C)OC(=C)C
Product: C/C=N/C#CCCC(C)=O
Barrier: 29.9 ± 0.7 kcal/mol
Reaction energy: -17.9 ± 0.7 kcal/mol

Reactant: C=C=C(/N=C/C)OC(=C)C
Product: C=C1CC(C)=[O+][C-]1/N=C/C
Barrier: 36.8 ± 0.8 kcal/mol
Reaction energy: 1.8 ± 2.1 kcal/mol

Reactant: C=C=C(/N=C/C)OC(=C)C
Product: C=C(C)OC#CC.CC#N
Barrier: 48.2 ± 0.7 kcal/mol
Reaction energy: 9.3 ± 0.7 kcal/mol

Reactant: C=C=C(/N=C/C)OC(=C)C
Product: C#CC.C=CC(=O)/N=C/C
Barrier: 53.7 ± 0.7 kcal/mol
Reaction energy: -0.6 ± 0.7 kcal/mol

Reactant: C=C=C(/N=C/C)OC(=C)C
Product: C=C=C.C=CC(=O)/N=C/C
Barrier: 55.6 ± 0.7 kcal/mol
Reaction energy: 0.8 ± 0.7 kcal/mol

Reactant: C=C(O)/C(CP)=C(\O)CCl
Product: C/C(O)=C(/CP)C(=O)CCl
Barrier: 20.3 ± 0.7 kcal/mol
Reaction energy: -8.4 ± 0.7 kcal/mol

Reactant: C=C(O)/C(CP)=C(\O)CCl
Product: CC(=O)/C(CP)=C(\O)CCl
Barrier: 51.5 ± 0.7 kcal/mol
Reaction energy: -16.7 ± 0.7 kcal/mol

Reactant: C=C(O)/C(CP)=C(\O)CCl
Product: C=C(O)[C@@]1([C@H](O)CCl)CP1
Barrier: 56.4 ± 2.2 kcal/mol
Reaction energy: 2.4 ± 0.7 kcal/mol